Lowest calculated barriers found (gas phase, electronic energies; reactants and products apart; closed-shell steps only)

**CBC.N#Cc1ccc(CN)cc1**

| product | barrier (kcal/mol) | reaction energy (kcal/mol) |
|---|---|---|
| CB(C)N=C=C1C=CC(CN)=CC1 | 42 ± 1 | -3 ± 1 |
| CB(C)C1C=C(CN)CC=C1C#N | 42 ± 1 | -2 ± 1 |
| CB(C)[C@]1(CN)C=C[C@@H](C#N)C=C1 | 47 ± 1 | +7 ± 1 |
| CB(C)C1C=C(CN)C=CC1=C=N | 59 ± 1 | +23 ± 1 |

---

**C1=CCC=C1.O=C/C=C/F**

| product | barrier (kcal/mol) | reaction energy (kcal/mol) |
|---|---|---|
| O=C[C@@H]1[C@@H](F)[C@@H]2C=C[C@H]1C2 | 13 ± 1 | -28 ± 1 |
| O=CCC(F)C1C=CC=C1 | 32 ± 1 | -24 ± 1 |
| O=C(/C=C/F)C1C=CCC1 | 40 ± 1 | -24 ± 1 |
| O=C/C(=C/F)C1C=CCC1 | 45 ± 1 | -20 ± 1 |

---

**CN(C)C.NCC(N)=O**

| product | barrier (kcal/mol) | reaction energy (kcal/mol) |
|---|---|---|
| CN(C)CC(=O)CN.N | 76 ± 1 | +11 ± 1 |
| COC(N)(CN)N(C)C | 79 ± 1 | +12 ± 1 |

---

**Br.N#C/C=C\C=O**

| product | barrier (kcal/mol) | reaction energy (kcal/mol) |
|---|---|---|
| N#CC(Br)/C=C\O | 16 ± 1 | -8 ± 1 |
| N=C(Br)/C=C\C=O | 34 ± 1 | -4 ± 1 |
| N#CC(Br)/C=C/O | 34 ± 1 | -7 ± 1 |
| N=C=CC(Br)C=O | 37 ± 1 | +7 ± 1 |
| N#CCC(Br)C=O | 44 ± 1 | -17 ± 1 |
| N#CC(Br)CC=O | 45 ± 2 | -14 ± 1 |

---

**C=[N+](C)[O-].NCc1ccc(Cl)cc1**

| product | barrier (kcal/mol) | reaction energy (kcal/mol) |
|---|---|---|
| CN1C[C@@H]2C(Cl)=CC=C(CN)[C@@H]2O1 | 24 ± 1 | -2 ± 1 |
| CN1C[C@@]2(CN)C=CC(Cl)=C[C@H]2O1 | 26 ± 1 | +2 ± 1 |
| CN1C[C@@H]2C(CN)=CC=C(Cl)[C@@H]2O1 | 26 ± 1 | +1 ± 1 |

---

**C/C=C/C=O.c1cc[nH]c1**

| product | barrier (kcal/mol) | reaction energy (kcal/mol) |
|---|---|---|
| C[C@@H]1[C@@H](C=O)[C@H]2C=C[C@@H]1N2 | 24 ± 1 | 0 ± 1 |
| C[C@@H]1C=CO[C@@H]2C=CN[C@H]12 | 25 ± 1 | 0 ± 1 |
| C/C=C/[C@@H]1O[C@H]2C=C[C@@H]1N2 | 30 ± 1 | +15 ± 1 |
| CC(/C=C\O)c1cc[nH]c1 | 37 ± 1 | -14 ± 1 |
| C/C=C/[C@@H](O)[C@H]1C=CN=C1 | 41 ± 1 | +6 ± 1 |
| C=C[C@@H](C=O)[C@H]1CC=CN1 | 42 ± 1 | +6 ± 1 |
| C=C[C@@H](C=O)[C@@H]1C=CNC1 | 47 ± 1 | +8 ± 1 |
| C[C@@H](CC=O)[C@H]1C=CN=C1 | 50 ± 1 | -2 ± 1 |
| C/C=C/C(=O)C1C=CCN1 | 55 ± 1 | 0 ± 1 |

---

**O=C/C=C/C1CC1.c1ccncc1**

| product | barrier (kcal/mol) | reaction energy (kcal/mol) |
|---|---|---|
| O=C[C@@H]1[C@@H](C2CC2)[C@H]2C=C[C@@H]1N=C2 | 29 ± 1 | -2 ± 1 |
| O=C[C@@H]1[C@@H]2C=C[C@@H](N=C2)[C@H]1C1CC1 | 30 ± 1 | -1 ± 1 |
| O=C[C@@H]1[C@@H](C2CC2)[C@@H]2C=C[C@H]1N=C2 | 31 ± 1 | -1 ± 1 |
| C1=C[C@@H]2[C@@H](C3CC3)C=CO[C@@H]2C=N1 | 45 ± 1 | +7 ± 1 |

---

**COC1(F)CS1.FC1(F)CC1Br**

| product | barrier (kcal/mol) | reaction energy (kcal/mol) |
|---|---|---|
| CO[C@@](F)(CS)[C@@H]1[C@H](Br)C1(F)F | 49 ± 1 | -22 ± 1 |